Isomers, calculated energies in kJ/mol (gas phase, electronic energies; best shapes found; machine-learned potential, ±3 kJ/mol)

| isomer | energy |
|---|---|
| CBN1CC(C)C=CS1 | 0 |
| CBC1(C)C=CSNC1 | 135 |
| CBC(C)(C=N)CC=S | 163 |
| CB[C@]12CNS[C@H](C1)C2 | 183 |
| C[BH-]1CN[S+]=CC=C1C | 251 |

| isomer | energy |
|---|---|
| N/C(=N\O)C(=O)OC=O | 0 |
| NC1=C([O-])OC(O)[N+]1=O | 10 |
| NC(C=O)(N=O)C(=O)O | 93 |
| N[C@@]1(N=O)C(=O)O[C@H]1O | 129 |
| N=C(N=O)C(O)OC=O | 169 |

| isomer | energy |
|---|---|
| C=C1[C@H](C)C=CO[C@@H]1C | 0 |
| C=C[C@@]1(C)C(=O)C[C@H]1C | 13 |
| C=CC(=C)C(C)CC=O | 19 |
| CC(CC=O)C1=CCC1 | 55 |
| C=CC(=C)[C@@]1(C)C[C@H]1O | 86 |
| C[C@@H]1C[C@@H]2CC1=CCO2 | 91 |
| C[C@@H]1C[C@H]2CC=C1CO2 | 164 |

| isomer | energy |
|---|---|
| CN[C@@H]1CC(=O)[C@H]1S | 0 |
| CNCCC(=O)C=S | 5 |
| CN[C@@H]1C[C@]1(S)C=O | 19 |
| CN1[C@H](S)[C@H]1CC=O | 51 |
| CN[C@@H]1C=C(O)[C@H]1S | 54 |

| isomer | energy |
|---|---|
| C/C=C/C1CN=C(O)NC1 | 0 |
| C=NC(=O)NC/C=C\CC | 43 |
| C=N[C@@]12NC[C@@H](C[C@H]1C)O2 | 65 |
| C=N[C@@]1(O)NCC=C[C@H]1C | 72 |
| C=NC(=O)C(C)/C=C\CN | 103 |

| isomer | energy |
|---|---|
| C/C=C1/OC(O)C=C1F | 0 |
| CC=C=C(F)C=C(O)O | 78 |
| CC#C/C(F)=C\C(O)O | 98 |

| isomer | energy |
|---|---|
| CC1(Cl)NC(=N)C=C1P | 0 |
| C/C(Cl)=C(/P)C=C1NN1 | 293 |
| C/C(Cl)=C(/P)[C@@H]1[C@@H]2NN12 | 352 |
| C/C(Cl)=C(P)\C=C1\[N-][NH2+]1 | 362 |

| isomer | energy |
|---|---|
| CC1=C(O)N=C(F)CC1 | 0 |
| C[C@@H]1C(=O)N[C@@]2(F)C[C@@H]12 | 10 |
| CC1(O)C=CCC(F)=N1 | 11 |
| C[C@H]1C=CC(F)=N[C@H]1O | 22 |
| CC1C=C(CF)N=C1O | 24 |
| C[C@@H]1C(O)=N[C@@]2(F)C[C@@H]12 | 54 |
| C=C/C(F)=N\C(O)=C\C | 98 |

| isomer | energy |
|---|---|
| C=C(C)NC(=O)O[SiH3] | 0 |
| CC(C)=NC(=O)O[SiH3] | 13 |
| C=C1CC(O)(O[SiH3])N1 | 148 |

| isomer | energy |
|---|---|
| CCCc1pocc1F | 0 |
| C=CCC1=POCC1F | 62 |
| C=CCC1=C(F)COP1 | 97 |
| CC1CC2=C(F)COP21 | 121 |